[R]c1ccco1 with phosphine (addition): calculated barriers for 11 substituents R (gas phase, no zero-point energy; relative to separate molecules; lowest routes found)

R = tert-butyl: CC(C)(C)c1ccco1.P → CC(C)(C)[C@H]1OC=C[C@@H]1P

barrier, eV
CC(C)(C)c1ccco1.P → CC(C)(C)[C@H]1OC=C[C@@H]1P: 2.02 ± 0.09
FC(F)c1ccco1.P → FC(F)[C@H]1OC=C[C@@H]1P: 2.07 ± 0.09
C=CCc1ccco1.P → C=CC[C@H]1OC=C[C@@H]1P: 2.07 ± 0.09
P.c1coc(C2CCC2)c1 → P[C@H]1C=CO[C@@H]1C1CCC1: 2.07 ± 0.09
P.c1ccoc1 → PC1C=COC1: 2.08 ± 0.09
CC(=O)Nc1ccco1.P → CC(=O)N[C@H]1OC=C[C@@H]1P: 2.09 ± 0.09
P.[SiH3]c1ccco1 → [SiH3][C@H]1OC=C[C@@H]1P: 2.11 ± 0.02
P.c1coc(C2CC2)c1 → P[C@H]1C=CO[C@@H]1C1CC1: 2.14 ± 0.09
NC(=O)c1ccco1.P → NC(=O)[C@H]1OC=C[C@@H]1P: 2.18 ± 0.09
COC(=O)c1ccco1.P → COC(=O)[C@H]1OC=C[C@@H]1P: 2.22 ± 0.09
C#Cc1ccco1.P → C#C[C@H]1OC=C[C@@H]1P: 2.30 ± 0.09